Isomers by computed energy, kcal/mol (gas phase, electronic energies; best shapes found; machine-learned potential, ±0.6 kcal/mol)

| isomer | energy |
|---|---|
| C#C[C@@H](O)[C@@H]1NCCC1=O | 0.0 |
| C#CC(=O)CC(=O)CCN | 0.5 |
| C#C/C(O)=C\C(=O)CCN | 5.2 |
| NCCC1=CC(O)=C=CO1 | 9.4 |
| C=C1O/C1=C/C(=O)CCN | 19.4 |

| isomer | energy |
|---|---|
| CC1(N)NCCCS1 | 0.0 |
| CC(=N)NCCCS | 1.7 |
| CC(=N)SCCCN | 7.9 |
| C=CCSC(C)(N)N | 14.2 |
| C=C(N)SCCCN | 16.7 |
| C/C(N)=[NH+]\CCC[S-] | 18.8 |
| C=CCNC(C)(N)S | 19.9 |

| isomer | energy |
|---|---|
| CC1(C)CCC(O)(CBr)O1 | 0.0 |
| CC(C)(O)CCC(=O)CBr | 9.1 |
| CC(C)(O)CC/C(O)=C/Br | 16.5 |

| isomer | energy |
|---|---|
| FC1=NC(=S)C(F)O1 | 0.0 |
| Fc1nc(S)c(F)o1 | 8.3 |
| FC1=N[C@@]2(F)S[C@H]2O1 | 10.2 |
| O=CC(=S)N=C(F)F | 10.5 |
| O=C(F)/N=C1/SC1F | 11.0 |